Easiest reactions found, calculated (gas phase, electronic energies; machine-learned potential, ±0.7 kcal/mol)

C/C=C/C(C/C=C\O)=N/C

| product | reaction energy (kcal/mol) | barrier (kcal/mol) | kind |
|---|---|---|---|
| C/N=C1/C[C@@H](C)[C@@H](C=O)C1 | -22.0 | 40.2 |  |
| C/C=C/C(CCC=O)=N/C | -7.2 | 68.1 | [1,3] hydrogen shift |